Computed reactions, easiest found (gas phase, electronic energies; products apart; from a machine-learned potential, ±3 kJ/mol)

Start: C[C@@H](F)C1=C(Cl)[C@@H](O)C1
- C=C(/C(Cl)=C/O)C(C)F: energy change -42 kJ/mol   Ea = 114 kJ/mol  (ring opening)
- C=C(/C(Cl)=C\O)C(C)F: energy change -22 kJ/mol   Ea = 176 kJ/mol  (ring opening)
Start: C/C=C/[C@@](C)(F)[C@H](P)N(C)N
- C=C(/C=C/C)C(P)N(C)N.F: energy change 61 kJ/mol   Ea = 209 kJ/mol  (loss of hydrogen fluoride)
- CC=C=C(C)C(P)N(C)N.F: energy change 107 kJ/mol   Ea = 293 kJ/mol  (loss of hydrogen fluoride)